Computed activation energies (electronic energies, gas phase; closed-shell steps only)

reaction, barrier (kcal/mol)
CC(=N)C[NH+]1[BH2-]C1(C)C -> CC(=N)CNBC(C)C | 43 ± 1
CC(=N)C[NH+]1[BH2-]C1(C)C -> BN(CC(C)=N)C(C)C | 62 ± 1
CC(=N)C[NH+]1[BH2-]C1(C)C -> CC1C[NH+]2[BH2-]C2(C)CN1 | 86 ± 2
CC(=N)C[NH+]1[BH2-]C1(C)C -> C=[N+]1[BH2-]C1(C)C.CC=N | 111 ± 1
CNC1(O)CCCC1=N -> CN.N=C1CCCC1=O | 42 ± 1
CNC1(O)CCCC1=N -> C/N=C1\CCCC1=N.O | 53 ± 1
CNC1(O)CCCC1=N -> C/N=C1/CCCC1=N.O | 57 ± 1
CNC1(O)CCCC1=N -> CN1[C@]2(N)CCC[C@]12O | 72 ± 1
CNC1(O)CCCC1=N -> CNC1(O)CCC=C1N | 76 ± 1
OCCCOc1ccccc1 -> C=O.CCOc1ccccc1 | 96 ± 1
OCCCOc1ccccc1 -> O=CCCO.c1ccccc1 | 106 ± 1
OCCCOc1ccccc1 -> OCCCOC1=CC=C=CC1 | 113 ± 1
OCCCOc1ccccc1 -> O[C@@H]1CCO[C@@H]2C=CC=C[C@@H]12 | 132 ± 1
C/C(=C\S)CCC(=O)O -> C[C@@H]1CCC(=O)O[C@H]1S | 60 ± 1
C/C(=C\S)CCC(=O)O -> C[C@@]1(CS)C[C@H]1C(=O)O | 69 ± 1
C/C(=C\S)CCC(=O)O -> CC/C(C)=C/S.O=C=O | 77 ± 1
C/C(=C\S)CCC(=O)O -> C/C(=C\S)CC=C(O)O | 78 ± 1
C/C(=C\S)CCC(=O)O -> C=C1CC[C@@H](O)O[C@@H]1S | 82 ± 1